Calculated reactions (gas phase, no zero-point energy; relative to separate molecules; from a machine-learned potential)

reaction, barrier (kJ/mol)
C=N.OO -> NCOO | 137 ± 1
COCC=N.S -> COCC(N)S | 112 ± 2
COCC=N.S -> COCCNS | 317 ± 2
COCC=N.S -> COCC(=N)S.[H][H] | 338 ± 2
N=CC(F)F.S -> NC(S)C(F)F | 123 ± 2
N=CC(F)F.S -> FCF.N=CS | 366 ± 2
N=CS.S -> NC(S)S | 135 ± 2
N=CS.S -> SCNS | 285 ± 8
N=CC(N)=O.S -> NC(=O)C(N)S | 114 ± 2
N=CC(N)=O.S -> N=CC(N)(O)S | 148 ± 2
COC(=O)C=N.S -> COC(=O)C(N)S | 120 ± 2
COC(=O)C=N.S -> COC(O)(S)C=N | 162 ± 2
COC(=O)C=N.S -> CO.N=CC(=O)S | 189 ± 2